Calculated relative energies of isomers, kcal/mol (electronic energies, gas phase; best shapes found; ±0.7 kcal/mol)

CC/N=C(/CF)C(C)CF  0.0
CCN/C(=C/F)CCCF  3.5
CCN/C(=C/F)C(C)CF  4.1